Calculated reactions (gas phase, electronic energies; closed-shell steps only; machine-learned potential, ±3 kJ/mol)

From CP(N)SC1(N)COC1
- C=C(N)SP(C)N.C=O: barrier 285 kJ/mol